Calculated relative energies of isomers, kcal/mol (gas phase, electronic energies; best shapes found; ±0.6 kcal/mol)

isomer,energy
CO/C(C)=C\SS,0.0
COC(C)(S)C=S,5.7
COC(C)C=S=S,7.0

isomer,energy
CC1N=C(N)C=C1S,0.0
C/C=N/C(N)C=C=S,37.1
C/C=N/C(N)C#CS,52.3
C=CN1/C(=C/S)C1N,61.4